[1,5] hydrogen shift: 5 computed examples (electronic energies, gas phase; closed-shell steps only; ±0.7 kcal/mol)

barrier, reaction energy in kcal/mol
- C=C1/C(=N\C)[C@@H](Br)N(O)[Si@H]1N → C=NC1=C(C)[Si@H](N)N(O)[C@@H]1Br: 34.6, -3.4
- C=C(N)N(Cl)C(=C)OC → C=C([NH-])/[N+](Cl)=C(\C)OC: 39.7, 32.2
- CCC1=C(S)CCC(F)=N1 → CCC1=NC(F)CC=C1S: 50.3, 5.2
- C=C(F)/C(=C\O)OCCl → C/C(F)=C(/C=O)OCCl: 58.4, -14.1
- C=Cc1cccs1 → C=C=C1C=CCS1: 106.0, 31.0